Addition, calculated barrier and reaction energy (electronic energies, gas phase; relative to separate molecules; closed-shell steps only)

barrier, reaction energy in kcal/mol
C/N=N/S.CC(=O)/C=C\S | CNN(S)C(C=S)C(C)=O | 25.0 ± 0.7 | +1.2 ± 0.7
C1=CCC=C1.C=C/C=C\C | C=CC(CC)C1C=CC=C1 | 31.0 ± 0.4 | -19.2 ± 0.4
CC(=C=N)SS.O=C1CNSC1 | CC(SS)C(=N)OC1=CNSC1 | 31.2 ± 0.8 | -22.4 ± 0.8
C=C/C=C/F.C=CO | O=CCCC/C=C/F | 31.5 ± 0.6 | -29.1 ± 0.6
C/C=C\C#N.C=COC | C=C[C@@H](C#N)[C@H](C)OC | 37.3 ± 0.7 | -17.9 ± 0.6
C/C=C/C=O.[SiH4] | CC([SiH3])/C=C\O | 38.3 ± 0.5 | -16.8 ± 0.4
C=CC=C.O=CO | C/C=C\CC(=O)O | 42.1 ± 0.3 | -26.6 ± 0.3
C=C/C=C/C.P | C/C=C/CCP | 50.5 ± 0.4 | -20.8 ± 0.4
C=C(C)CC#N.NO | CC(CC#N)CON | 54.7 ± 0.6 | -15.8 ± 0.6
C=C(C)CO.C=COC | C=C(C)COCCOC | 63.8 ± 0.4 | -10.7 ± 0.4